Isomers, calculated energies in kcal/mol (gas phase, no zero-point energy; best shapes found)

isomer,energy
CN(C)/C=C/C=N/S,0.0
C[N+](C)=C/C=C/N[S-],0.6 ± 0.6
CN1CC1/C=C\NS,17.5 ± 0.6
CN(C)C/C=C\N=S,23.4 ± 2.1
CN(C)C=C=CNS,25.8 ± 0.6

---

isomer,energy
C=C(C)C(=O)CO,0.0
C=C(C)C(O)C=O,5.8 ± 0.3
C=C(C)C1(O)CO1,22.7 ± 0.3
CC1(C)OC12CO2,38.5 ± 0.3
C=[O+][C-](O)C(=C)C,59.2 ± 2.0

---

isomer,energy
O/N=C/C=C/CCl,0.0
ON/C=C\C=C\Cl,13.9 ± 0.5
ON1C=CC1CCl,26.1 ± 0.5
ONC=C=CCCl,30.5 ± 0.5
C=C/C=C\N(O)Cl,37.3 ± 0.5

---

isomer,energy
N=C/C=C/c1cccs1,0.0
N=C=CCc1cccs1,12.9 ± 0.6
C1=CC(c2cccs2)N1,24.6 ± 0.6
C1=NC1Cc1cccs1,30.2 ± 0.6

---

isomer,energy
C[C@@]12CC[C@@H](N[C@H]1O)[C@H]2S,0.0
C[C@]1(C=O)CC[C@@H](N)[C@H]1S,3.1 ± 0.7
C[C@]12CC[C@@H](N)[C@H]1S[C@@H]2O,5.4 ± 0.7
C[C@H](C=O)CC[C@@H](N)C=S,21.0 ± 0.7
CC(C=O)(C=S)CCCN,22.7 ± 0.7
C=C[C@@H](N)[C@@H](S)/C(C)=C\O,27.8 ± 0.7

---

isomer,energy
N=C=C/C=C/CO,0.0
N=C/C=C/C1CO1,4.6 ± 0.5
C=[O+][CH-]/C=C/C=N,39.3 ± 0.5